Lowest calculated barriers found (gas phase, electronic energies; reactants and products apart)

From CCCOC=O.OC1(Br)CCS1

| product | barrier (kJ/mol) | reaction energy (kJ/mol) |
|---|---|---|
| CCCO[C@@H](O)O[C@]1(Br)CCS1 | 133 ± 4 | -2 ± 4 |


From CCC1(NS)NCO1

| product | barrier (kJ/mol) | reaction energy (kJ/mol) |
|---|---|---|
| CC/C(N[S-])=[NH+]\CO | 98 ± 2 | -75 ± 2 |
| C=O.CCC(=N)NS | 128 ± 2 | 13 ± 2 |
| C=N.CCC(=O)NS | 173 ± 2 | -22 ± 2 |


From C1N[C@@H]2C[C@H]1O2.C=NOC(C)O

| product | barrier (kJ/mol) | reaction energy (kJ/mol) |
|---|---|---|
| C1N[C@@H]2C[C@H]1O2.C=NO.CC=O | 95 ± 4 | 63 ± 4 |


From CCC[C@@H](Cl)[C@@H](C)[C@@H]1CS1

| product | barrier (kJ/mol) | reaction energy (kJ/mol) |
|---|---|---|
| CC/C=C/[C@@H](C)[C@@H]1CS1.Cl | 224 ± 3 | 81 ± 3 |
| CCCC(Cl)/C(C)=C/CS | 253 ± 3 | 16 ± 3 |
| C=C(S)[C@H](C)[C@H](Cl)CCC | 263 ± 9 | 16 ± 3 |
| CCC[C@@H](Cl)[C@@H](C)CC=S | 322 ± 9 | 13 ± 3 |


From CN=C=C(C)C(N)N

| product | barrier (kJ/mol) | reaction energy (kJ/mol) |
|---|---|---|
| C/N=C(N)/C(C)=C/N | 154 ± 3 | -96 ± 2 |
| CN=C=C(C)C=N.N | 241 ± 2 | 31 ± 2 |
| C/N=C1\N[C@@H](N)[C@@H]1C | 308 ± 2 | -56 ± 2 |


From C=NC(C#CC)=C(C)C

| product | barrier (kJ/mol) | reaction energy (kJ/mol) |
|---|---|---|
| CC#CC1=NCC1(C)C | 185 ± 3 | 22 ± 3 |